Isomers by computed energy, kJ/mol (electronic energies, gas phase; best shapes found; machine-learned potential, ±1.8 kJ/mol)

isomer,energy
N=C=NCCCl,0
NC1=NCC1Cl,22
N=C1NCC1Cl,24
C=N/C(N)=C/Cl,35
NC1=NC1CCl,77
NC1=C(Cl)CN1,80

isomer,energy
CCC(O)CC#N,0
N=C1CCC(O)C1,10
CCC(O)C=C=N,113